Lowest calculated barriers found (electronic energies, gas phase; reactants and products apart; closed-shell steps only)

Reactant: C/N=C(\C)[C@]1(C)C[C@@H]1N
Product: CN/C(C)=C(/C)CC=N
Reaction energy: -29 ± 3 kJ/mol
Barrier: 69 ± 3 kJ/mol

Reactant: C/N=C(\C)[C@]1(C)C[C@@H]1N
Product: C/N=C(\C)C(C)CC=N
Reaction energy: -44 ± 3 kJ/mol
Barrier: 355 ± 3 kJ/mol

Reactant: C/N=C(\C)[C@]1(C)C[C@@H]1N
Product: C/N=C(\C)C(C)(C)C=N
Reaction energy: -47 ± 3 kJ/mol
Barrier: 372 ± 3 kJ/mol

Reactant: CC/C=C(\CO)C(C)F
Product: C=C/C(=C/CC)CO.F
Reaction energy: 55 ± 3 kJ/mol
Barrier: 215 ± 3 kJ/mol

Reactant: CC/C=C(\CO)C(C)F
Product: C=C(/C=C/C)C(C)F.O
Reaction energy: 30 ± 3 kJ/mol
Barrier: 261 ± 3 kJ/mol

Reactant: CC/C=C(\CO)C(C)F
Product: C/C=C(/C=C/C)CO.F
Reaction energy: 44 ± 3 kJ/mol
Barrier: 290 ± 3 kJ/mol

Reactant: CC/C=C(\CO)C(C)F
Product: CCC[C@]1([C@@H](C)F)CO1
Reaction energy: 37 ± 3 kJ/mol
Barrier: 297 ± 3 kJ/mol

Reactant: CC/C=C(\CO)C(C)F
Product: CCC[C@]1([C@H](C)F)CO1
Reaction energy: 34 ± 3 kJ/mol
Barrier: 318 ± 3 kJ/mol

Reactant: CC/C=C(\CO)C(C)F
Product: C.C=C/C(=C/O)C(C)F
Reaction energy: 64 ± 3 kJ/mol
Barrier: 337 ± 3 kJ/mol

Reactant: CC/C=C(\CO)C(C)F
Product: C.C=C/C(=C\O)C(C)F
Reaction energy: 61 ± 3 kJ/mol
Barrier: 340 ± 9 kJ/mol

Reactant: CC/C=C(\CO)C(C)F
Product: C=O.CC/C=C/C(C)F
Reaction energy: 80 ± 3 kJ/mol
Barrier: 374 ± 3 kJ/mol

Reactant: CN=C1CPC1.NC1N=N1
Product: C=NC1(N2NC2N)CPC1
Reaction energy: -49 ± 3 kJ/mol
Barrier: 98 ± 3 kJ/mol

Reactant: CN=C1CPC1.NC1N=N1
Product: CN=C1CP(N2NC2N)C1
Reaction energy: -100 ± 3 kJ/mol
Barrier: 156 ± 9 kJ/mol

Reactant: C=C=C(C)CCC(C)F
Product: C=C[C@]1(C)C[C@H]1[C@@H](C)F
Reaction energy: -18 ± 3 kJ/mol
Barrier: 237 ± 9 kJ/mol

Reactant: C=C=C(C)CCC(C)F
Product: C=CC(C)F.CC#CC
Reaction energy: 100 ± 3 kJ/mol
Barrier: 242 ± 3 kJ/mol

Reactant: C=C=C(C)CCC(C)F
Product: C=C=C(C)C/C=C/C.F
Reaction energy: 66 ± 3 kJ/mol
Barrier: 256 ± 3 kJ/mol

Reactant: C=C=C(C)CCC(C)F
Product: C=C=C(C)CCC=C.F
Reaction energy: 74 ± 3 kJ/mol
Barrier: 258 ± 3 kJ/mol

Reactant: C=C=C(C)CCC(C)F
Product: C=C1[C@H](C)CC[C@]1(C)F
Reaction energy: -118 ± 3 kJ/mol
Barrier: 389 ± 3 kJ/mol

Reactant: C=CC1NC(=C)C1=N
Product: C=C(C#N)N/C=C/C
Reaction energy: -96 ± 2 kJ/mol
Barrier: 152 ± 2 kJ/mol

Reactant: C=CC1NC(=C)C1=N
Product: N=C=C1CCC=CN1
Reaction energy: -51 ± 2 kJ/mol
Barrier: 223 ± 2 kJ/mol

Reactant: C=CC1NC(=C)C1=N
Product: C=C=CNC(C)=C=N
Reaction energy: 93 ± 2 kJ/mol
Barrier: 313 ± 2 kJ/mol

Reactant: C=CC1NC(=C)C1=N
Product: C=C[C@H]1C(=N)[C@H]2CN12
Reaction energy: 65 ± 2 kJ/mol
Barrier: 320 ± 2 kJ/mol

Reactant: C=CC1NC(=C)C1=N
Product: C=CCNC(=C)C#N
Reaction energy: -77 ± 2 kJ/mol
Barrier: 327 ± 3 kJ/mol

Reactant: C=CC1NC(=C)C1=N
Product: C[C@H]1CC2=N[C@@H]1C2=N
Reaction energy: 258 ± 9 kJ/mol
Barrier: 382 ± 9 kJ/mol

Reactant: C=CSCC#CC(C)(Br)CC
Product: C=C=C(CC=S)C(C)(Br)CC
Reaction energy: -22 ± 3 kJ/mol
Barrier: 100 ± 3 kJ/mol

Reactant: C=CSCC#CC(C)(Br)CC
Product: C=C=CC(C)(Br)CC.C=C=S
Reaction energy: 84 ± 3 kJ/mol
Barrier: 195 ± 3 kJ/mol

Reactant: C=CSCC#CC(C)(Br)CC
Product: C=C.C=CSCC=C=C(C)Br
Reaction energy: 118 ± 3 kJ/mol
Barrier: 254 ± 3 kJ/mol

Reactant: N#CCC1C=C([O-])OC1=O
Product: [CH2-][C@H]1C(=O)OC(=O)[C@H]1C#N
Reaction energy: 188 ± 3 kJ/mol
Barrier: 220 ± 3 kJ/mol

Reactant: N#CCC1C=C([O-])OC1=O
Product: [NH+]#CCc1cc([O-])oc1[O-]
Reaction energy: 187 ± 9 kJ/mol
Barrier: 274 ± 9 kJ/mol

Reactant: NC1CCN=C(O)[SiH2]1
Product: NC1CCNC(=O)[SiH2]1
Reaction energy: -31 ± 2 kJ/mol
Barrier: 141 ± 2 kJ/mol

Reactant: NC1CCN=C(O)[SiH2]1
Product: N[SiH2]C1CCN=C1O
Reaction energy: -121 ± 2 kJ/mol
Barrier: 262 ± 3 kJ/mol

Reactant: NC1CCN=C(O)[SiH2]1
Product: O[C@]12NCC[C@H](N1)[SiH2]2
Reaction energy: 94 ± 3 kJ/mol
Barrier: 280 ± 2 kJ/mol

Reactant: NC1CCN=C(O)[SiH2]1
Product: NC([SiH3])CCN=C=O
Reaction energy: 16 ± 2 kJ/mol
Barrier: 328 ± 2 kJ/mol

Reactant: NC1CCN=C(O)[SiH2]1
Product: CC/N=C(/O)[SiH2]C=N
Reaction energy: 73 ± 2 kJ/mol
Barrier: 415 ± 2 kJ/mol

Reactant: COC1=CNS1.O=C(O)OCBr
Product: COC1(OC(=O)OCBr)CNS1
Reaction energy: -75 ± 4 kJ/mol
Barrier: 35 ± 4 kJ/mol

Reactant: COC1=CNS1.O=C(O)OCBr
Product: COC1(C(O)(O)OCBr)C=NS1
Reaction energy: -20 ± 4 kJ/mol
Barrier: 162 ± 4 kJ/mol

Reactant: CCC(F)OC#CNO
Product: C/C=C/F.O=C=CNO
Reaction energy: -32 ± 3 kJ/mol
Barrier: 150 ± 3 kJ/mol

Reactant: CCC(F)OC#CNO
Product: CCC(F)OC(O)=C=N
Reaction energy: -224 ± 3 kJ/mol
Barrier: 184 ± 3 kJ/mol

Reactant: CCC(F)OC#CNO
Product: CCC(F)O[C]/C=N\O
Reaction energy: 17 ± 3 kJ/mol
Barrier: 262 ± 3 kJ/mol

Reactant: CCC(F)OC#CNO
Product: C/C=C/OC#CNO.F
Reaction energy: 82 ± 3 kJ/mol
Barrier: 273 ± 3 kJ/mol

Reactant: C=C1CCCC1(O)SC
Product: C=S.CC1=C(O)CCC1
Reaction energy: 101 ± 3 kJ/mol
Barrier: 170 ± 3 kJ/mol

Reactant: C=C1CCCC1(O)SC
Product: C=C1CCCC1=O.CS
Reaction energy: 43 ± 3 kJ/mol
Barrier: 184 ± 3 kJ/mol

Reactant: C=C1CCCC1(O)SC
Product: C=C1CCC=C1O.CS
Reaction energy: 79 ± 3 kJ/mol
Barrier: 228 ± 3 kJ/mol

Reactant: C=C1CCCC1(O)SC
Product: C=C1CCC=C1SC.O
Reaction energy: 43 ± 3 kJ/mol
Barrier: 268 ± 3 kJ/mol

Reactant: C=C1CCCC1(O)SC
Product: CSC1=C(CO)CCC1
Reaction energy: 8 ± 3 kJ/mol
Barrier: 280 ± 3 kJ/mol

Reactant: C=C1CCCC1(O)SC
Product: C=C(CCC)C(=O)SC
Reaction energy: -18 ± 3 kJ/mol
Barrier: 345 ± 3 kJ/mol

Reactant: C=C(N)C(O)=S
Product: C=C(N)C(=O)S
Reaction energy: -8 ± 2 kJ/mol
Barrier: 123 ± 2 kJ/mol

Reactant: C=C(N)C(O)=S
Product: CC(=[NH2+])C(=O)[S-]
Reaction energy: 23 ± 2 kJ/mol
Barrier: 131 ± 2 kJ/mol

Reactant: C=C(N)C(O)=S
Product: NC1=C(O)SC1
Reaction energy: 80 ± 2 kJ/mol
Barrier: 180 ± 2 kJ/mol

Reactant: C=C(N)C(O)=S
Product: N[C@]12C[C@@]1(O)S2
Reaction energy: 197 ± 2 kJ/mol
Barrier: 248 ± 2 kJ/mol

Reactant: C=C(N)C(O)=S
Product: N=C1CC1(O)S
Reaction energy: 171 ± 2 kJ/mol
Barrier: 257 ± 2 kJ/mol

Reactant: C=C(N)C(O)=S
Product: CC(=N)C(O)=S
Reaction energy: -13 ± 2 kJ/mol
Barrier: 284 ± 2 kJ/mol